Easiest reactions found, calculated (gas phase, no zero-point energy; reactants and products apart; closed-shell steps only)

CC(C)=CC1(N)CC1
* CC1(C)C=C(N)CC1, energy change -28.0 ± 0.6 kcal/mol, activation energy 52.9 ± 0.6 kcal/mol  ([1,3] shift of a group)
* C=C/C(N)=C\C(C)C, energy change -10.4 ± 0.6 kcal/mol, activation energy 54.7 ± 2.1 kcal/mol
* C=C(C)/C=C(\N)CC, energy change -14.2 ± 0.6 kcal/mol, activation energy 58.5 ± 0.6 kcal/mol
* CC(C)=CC1([NH3+])[CH-]C1, energy change 71.1 ± 0.6 kcal/mol, activation energy 73.0 ± 0.6 kcal/mol  ([1,3] hydrogen shift)

CCCC(C)CNC
* C.CCCC(C)C=N, energy change 5.9 ± 0.6 kcal/mol, activation energy 90.1 ± 2.1 kcal/mol  (loss of methane)
* C=NC.CCCCC, energy change 18.5 ± 0.6 kcal/mol, activation energy 104.6 ± 0.6 kcal/mol

CN1COCCC1(O)CCl
* CN1COCCC(=O)C1.Cl, energy change 12.1 ± 0.7 kcal/mol, activation energy 37.2 ± 0.7 kcal/mol  (loss of hydrogen chloride)
* CN1COCC/C1=C\Cl.O, energy change 14.9 ± 0.7 kcal/mol, activation energy 50.2 ± 0.8 kcal/mol  (loss of water)
* CN1COCC/C1=C/Cl.O, energy change 18.5 ± 0.7 kcal/mol, activation energy 53.0 ± 0.8 kcal/mol  (loss of water)
* CCl.CN1COCCC1=O, energy change -1.3 ± 0.7 kcal/mol, activation energy 68.6 ± 0.8 kcal/mol  (loss of chloromethane)
* C[NH+]1COC[CH-]C1(O)CCl, energy change 63.9 ± 0.7 kcal/mol, activation energy 72.4 ± 0.7 kcal/mol  (hydrogen shift)
* C=CC(O)(CCl)N(C)CO, energy change 13.1 ± 0.7 kcal/mol, activation energy 82.2 ± 0.7 kcal/mol
* CCOCN(C)C(=O)CCl, energy change -3.7 ± 0.7 kcal/mol, activation energy 90.2 ± 0.7 kcal/mol
* C=NC(O)(CCl)CCOC, energy change 15.3 ± 0.7 kcal/mol, activation energy 93.6 ± 0.7 kcal/mol
* C[C@@H]1OCN(C)[C@@]1(O)CCl, energy change -0.1 ± 0.7 kcal/mol, activation energy 103.2 ± 0.7 kcal/mol

CC1=C(O)NN[SiH]1O
* CC1=C([O-])[NH2+]N[SiH]1O, energy change 13.9 ± 0.6 kcal/mol, activation energy 44.0 ± 0.6 kcal/mol  ([1,3] hydrogen shift)
* C[C@@H]1C(O)=[NH+]N[Si@H]1[O-], energy change 32.5 ± 0.6 kcal/mol, activation energy 53.1 ± 0.6 kcal/mol  ([1,3] hydrogen shift)
* C[C@@]1(C(=N)O)N[Si@H]1O, energy change 5.2 ± 0.6 kcal/mol, activation energy 54.2 ± 2.1 kcal/mol  ([1,3] shift of a group)
* C[C@@H]1C(=O)NN[Si@H]1O, energy change -12.1 ± 0.6 kcal/mol, activation energy 55.7 ± 0.6 kcal/mol  ([1,3] hydrogen shift)
* CC1=C([OH2+])[N-]N[SiH]1O, energy change 65.9 ± 0.6 kcal/mol, activation energy 70.7 ± 0.6 kcal/mol  ([1,3] hydrogen shift)
* C/C(C(=N)O)=[Si](/N)O, energy change -8.0 ± 0.6 kcal/mol, activation energy 78.8 ± 0.6 kcal/mol

C#C[C@@]12O[C@@H]1P2.C/C(Br)=C(/N)F
* C[C@@](Br)(/C=C/[C@@]12O[C@@H]1P2)C(=N)F, energy change -46.7 ± 0.8 kcal/mol, activation energy 29.1 ± 0.8 kcal/mol  (addition)
* C#C[C@@]12O[C@@H]1P2[C@](C)(Br)[C@@H](N)F, energy change -23.5 ± 0.8 kcal/mol, activation energy 42.0 ± 0.9 kcal/mol  (addition)

C=C(N=O)C1CN1C
* C=NC/C=C(\C)N=O, energy change -15.1 ± 0.6 kcal/mol, activation energy 33.3 ± 0.6 kcal/mol
* C=NC/C=C(/C)N=O, energy change -14.9 ± 0.6 kcal/mol, activation energy 49.0 ± 0.6 kcal/mol
* C=C([N-]O)C1C[N+]1=C, energy change 41.2 ± 2.1 kcal/mol, activation energy 58.0 ± 2.1 kcal/mol  ([1,6] hydrogen shift)
* C/N=C\C=C(/C)N=O, energy change -18.1 ± 0.6 kcal/mol, activation energy 63.4 ± 2.1 kcal/mol
* C/C(=N/[O-])C1C=[N+]1C, energy change 44.1 ± 2.1 kcal/mol, activation energy 67.5 ± 2.1 kcal/mol  ([1,4] hydrogen shift)

CNC(F)C(N)N
* C/N=C/C(N)N.F, energy change 15.7 ± 0.5 kcal/mol, activation energy 36.7 ± 0.5 kcal/mol  (loss of hydrogen fluoride)
* CNC(F)C=N.N, energy change 18.1 ± 0.5 kcal/mol, activation energy 56.5 ± 0.5 kcal/mol  (loss of ammonia)

CS[C@@](C)(C[C@H](C)O)NN
* C/C=C/C(C)(NN)SC.O, energy change 15.1 ± 0.7 kcal/mol, activation energy 72.3 ± 0.7 kcal/mol  (loss of water)
* C.CSC(C)(CC=O)NN, energy change 13.3 ± 0.7 kcal/mol, activation energy 89.2 ± 0.7 kcal/mol  (loss of methane)
* CC=O.CSC(C)(C)NN, energy change 11.5 ± 0.7 kcal/mol, activation energy 94.1 ± 0.7 kcal/mol  (loss of acetaldehyde)